[3,3] sigmatropic shift, calculated barrier and reaction energy (gas phase, electronic energies; closed-shell steps only; from a machine-learned potential)

(barrier, reaction energy; kcal/mol)
C#CCC/C(O)=[O+]/COC(F)(F)F → C=C=C[OH+]C(=C)OCOC(F)(F)F: 67 ± 1, +57 ± 1
C=C(C)[C@@H]1NC(=O)[C@H]1c1cccs1 → CC1=CN/C(=C\c2cccs2)OC1: 53 ± 1, +8 ± 1
Cc1ccc([C@@H]2C(=O)N[C@@H]2C#N)cc1 → CC1=CC2N=C=CNC(=O)/C=C\2C=C1: 55 ± 1, +50 ± 1
C=C(C=S)P/C=C/C → C=C=CSC(C)C=P: 32 ± 1, +19 ± 1
CCCN(CN=O)/C(Cl)=N/C → C=NON(C)/C(Cl)=N\CCC: 65 ± 2, +30 ± 1
C=C(F)CC(C)N=O → C=C(F)CO/N=C/C: 34 ± 1, -5 ± 1